Partners for C=CCc1ccc[nH]1: lowest computed barriers found (gas phase, electronic energies; reactants and products apart; closed-shell steps only; from a machine-learned potential, ±0.7 kcal/mol)

| partner | products | barrier (kcal/mol) | reaction energy (kcal/mol) |
|---|---|---|---|
| borane | BC1CC=C(CC=C)N1 | 2.3 | -7.6 |
| phosphaethene | C=CC[C@@]12C=C[C@@H](N1)PC2 | 11.2 | -12.0 |
| cyclopentadiene | C1=C[C@@H]2C[C@H]1C[C@H]2Cc1ccc[nH]1 | 22.4 | -27.3 |
| dimethylamine | C=CCC1=NCC=C1.CNC | 30.4 | +13.1 |
| acetic acid | C=CCC1=CCC=N1.CC(=O)O | 33.2 | +15.8 |
| hydrogen cyanide | N=CC/C=C\c1ccc[nH]1 | 35.1 | -11.0 |
| methyl vinyl ether | COCCC/C=C\c1ccc[nH]1 | 38.3 | -22.7 |
| methanethiol | CSC(C)Cc1ccc[nH]1 | 41.9 | -25.5 |
| hydrazine | NNCCCc1ccc[nH]1 | 57.3 | -19.1 |